Isomers, calculated energies in kcal/mol (gas phase, electronic energies; best shapes found; ±0.8 kcal/mol)

C=C1CCCC(=O)C(C)N1P  0.0
C[C@H]1CC=CC(=O)[C@H](C)N1P  2.3
C=C1C[C@H](C)N(P)[C@H](C)C1=O  2.6
C=CC(=O)C(C)N(P)C(=C)C  19.5
C[C@H]1C2=CC[C@](C)(CO2)N1P  59.0